Isomers, calculated energies in eV (electronic energies, gas phase; best shapes found; ±0.02 eV)

CC(C=N)OC(=N)N < C/C=C\NNC(N)=O < C=CCNNC(N)=O < CC1CNN=C(N)O1 < CC1CNNC(=N)O1 < C=CCNNC(=N)O < CC(O)CNNC#N < C[C@@H]1CN2N[C@]2(N)O1 < CC(O)CNN=C=N < CC1[CH-]N[NH2+]C(=N)O1
0.00, 0.28, 0.43, 0.44, 0.81, 1.03, 1.34, 1.35, 1.56, 4.36

CC1C=CCCO[SiH2]1 < C/C([SiH3])=C/CCC=O < CC1([SiH3])C=CCCO1 < C=C([SiH3])/C=C\CCO < C=C/C=C\C(C)(O)[SiH3]
0.00, 1.55, 1.57, 2.01, 2.11

FCC1O[SiH2]CC(=S)O1 < O=C(CF)SC(=O)C[SiH3] < O=C(CF)OC(=S)C[SiH3]
0.00, 1.04, 1.26

ONB1NCC=C1CF < NOBNCC#CCF < ONBNCC#CCF
0.00, 1.52, 1.84